Loss of ammonia, calculated barrier and reaction energy (gas phase, electronic energies; products apart; closed-shell steps only)

barrier, reaction energy in kJ/mol
NCCC(N)(O)C(=O)O → N.NCCC(=O)C(=O)O: 168 ± 3, 60 ± 3
C/N=N/[C@@](CCl)(OC)[C@H](N)O → C/N=N/C(C=O)(CCl)OC.N: 171 ± 3, 71 ± 3
N[C@@H]([SiH3])C(N)(N)[C@H](S)CBr → N.N=C([C@H](S)CBr)[C@@H](N)[SiH3]: 233 ± 3, 42 ± 3
CC/C(CCN)=C(\C)Br → C=C/C(CC)=C(/C)Br.N: 269 ± 3, 52 ± 3
CC1=CC[C@@H](S)[C@@H]1N → CC1=CCC(S)=C1.N: 271 ± 2, 43 ± 2
CC1CN(N)C1=O → C/C=C\N=C=O.N: 303 ± 9, -58 ± 2